Partners for C=C(C)/C=C/CCl: lowest computed barriers found (gas phase, no zero-point energy; relative to separate molecules; from a machine-learned potential, ±0.7 kcal/mol)

| partner | products | barrier (kcal/mol) | reaction energy (kcal/mol) |
|---|---|---|---|
| ozone | C=C(C)[C@H]1OOO[C@@H]1CCl | 3 | -54 |
| vinyl alcohol | CC1=C[C@H](CCl)C[C@H](O)C1 | 25 | -42 |
| methyl vinyl ether | CO[C@H]1CC(C)=C[C@H](CCl)C1 | 29 | -41 |
| hydrogen fluoride | CC(C)(F)/C=C/CCl | 44 | -13 |